Isomers, calculated energies in kJ/mol (gas phase, electronic energies; best shapes found; ±2 kJ/mol)

isomer,energy
C=C=C(O)/C(F)=C/C,0
C=C=C[C@@]1(F)O[C@@H]1C,21
C=C=C=C(F)C(C)O,37
CC#C[C@@]1(F)C[C@@H]1O,46